Loss of hydrogen cyanide, calculated (electronic energies, gas phase; products apart; closed-shell steps only; ±0.6 kcal/mol)

reaction energy in kcal/mol
C=NC(/N=C\O)C(C)(C)OC → C#N.COC(C)(C)/C=N\CO: 20.0
C=NC(C)(C[SiH3])CCC → C#N.CCCC(C)C[SiH3]: 3.8
N=CC1CSCN1S → C#N.SN1CCSC1: 6.9
C/C=C(\C)C(C)CC=N → C#N.C/C=C(\C)C(C)C: 8.4